Computed reactions and their energies (gas phase, electronic energies; reactants and products apart; closed-shell steps only)

Start: FB(F)F.FC(F)(F)OC1C=CCC1

| product | reaction energy (kcal/mol) | kind |
|---|---|---|
| F.FB(F)[C@@H]1CC=C[C@H]1OC(F)(F)F | 31.7 ± 1.0 |  |


Start: ClC1C=CCC1.FB(F)F

| product | reaction energy (kcal/mol) | kind |
|---|---|---|
| FB(F)[C@@H]1[C@H](F)CC[C@H]1Cl | 17.3 ± 0.7 |  |
| FB(F)[C@@H]1CC[C@@H](Cl)[C@@H]1F | 18.0 ± 0.7 |  |
| F.FB(F)C1=CCCC1Cl | 26.3 ± 0.7 |  |


Start: C1=CCC=C1.ClCC1C=CCC1

| product | reaction energy (kcal/mol) | kind |
|---|---|---|
| ClC[C@@H]1CC[C@H]2[C@@H]1[C@H]1C=C[C@@H]2C1 | -26.1 ± 0.8 | [4+2] cycloaddition |
| ClC[C@@H]1C=CC[C@@H]1C1CC=CC1 | -17.4 ± 0.8 | addition |
| ClC[C@@H]1CC[C@H](C2=CCC=C2)C1 | -24.6 ± 0.8 | addition |


Start: C1=CCC=C1.C=CC1C=CCC1

| product | reaction energy (kcal/mol) | kind |
|---|---|---|
| C1=C[C@@H]([C@@H]2C[C@H]3C=C[C@@H]2C3)CC1 | -27.7 ± 0.5 | [4+2] cycloaddition |


Start: C1=CCC=C1.C1=CCCC1

| product | reaction energy (kcal/mol) | kind |
|---|---|---|
| C1=C[C@H]2C[C@@H]1[C@H]1CCC[C@H]12 | -26.7 ± 0.4 | [4+2] cycloaddition |
| C1=C[C@@H]([C@@H]2C=CCC2)CC1 | -19.8 ± 0.4 | addition |
| C1=C[C@@H]([C@H]2C=CCC2)CC1 | -20.1 ± 0.4 | addition |
| C1=CC(C2CC=CC2)CC1 | -20.1 ± 0.4 | addition |


Start: C#CC1C=CCC1.C1=CCC=C1

| product | reaction energy (kcal/mol) | kind |
|---|---|---|
| C1=CC(/C=C/C2C=CCC2)C=C1 | -36.6 ± 0.5 | addition |


Start: C1=CCC=C1.FC(F)C1C=CCC1

| product | reaction energy (kcal/mol) | kind |
|---|---|---|
| FC(F)[C@@H]1CC[C@H]2[C@@H]1[C@@H]1C=C[C@H]2C1 | -25.7 ± 0.9 | [4+2] cycloaddition |
| FC(F)[C@@H]1CC[C@@H]2[C@H]1[C@H]1C=C[C@@H]2C1 | -28.5 ± 0.9 | [4+2] cycloaddition |
| FC(F)[C@@H]1C=CC[C@H]1[C@@H]1C=CCC1 | -19.7 ± 0.9 | addition |


Start: C=[N+]=[N-].N#CCC1C=CCC1

| product | reaction energy (kcal/mol) | kind |
|---|---|---|
| N#CC[C@@H]1CC[C@H]2N=NC[C@@H]12 | -38.5 ± 0.8 | [3+2] cycloaddition |
| N#CC[C@@H]1CC[C@H]2CN=N[C@@H]12 | -38.8 ± 0.8 | [3+2] cycloaddition |
| C1=CC(CC2=NCN=N2)CC1 | -24.8 ± 0.8 | [3+2] cycloaddition |
| C=N/N=C1\C=CCC1.CC#N | -9.2 ± 0.8 |  |